Calculated relative energies of isomers, kcal/mol (electronic energies, gas phase; best shapes found; from a machine-learned potential, ±0.6 kcal/mol)

isomer,energy
C[C@H]1CN(O)[C@H](F)[C@H]1F,0
C[C@@H]1CN(O)[C@H](F)[C@H]1F,0
CC1(C)ON[C@H](F)[C@H]1F,1
CC1(C)[C@H](F)[C@@H](F)N1O,13
C=C(C)[C@H](F)[C@@H](F)NO,14

isomer,energy
CCC(C)C(=O)CC#N,0
CCC1(C)C(=O)C=C1N,13
CCC(C)C(=N)C=C=O,16
CCC1(C)C(=N)CC1=O,19
CCC1(C)C(=N)C=C1O,27